Calculated start, saddle point and product (gas phase, electronic energies; ±0.7 kcal/mol)

COC(F)(CF)CCC=O → CO/C(=C/CC=O)CF.F (loss of hydrogen fluoride)

20
reactant, positions in Å
C 2.3 -1.3 -0.9
O 0.9 -1.4 -0.6
C 0.3 -0.3 -0.2
F 0.4 0.7 -1.2
C 0.9 0.4 1.0
F 0.9 -0.5 2.1
C -1.2 -0.6 -0.0
C -2.0 0.5 0.6
C -2.0 1.7 -0.2
O -1.7 2.8 0.3
H 2.9 -1.3 0.1
H 2.6 -2.2 -1.4
H 2.6 -0.4 -1.5
H 0.4 1.3 1.3
H 2.0 0.6 0.9
H -1.5 -0.9 -1.0
H -1.2 -1.5 0.6
H -3.1 0.1 0.6
H -1.8 0.7 1.6
H -2.2 1.7 -1.3

20
transition state, 54.4 kcal/mol above the reactant
C 2.3 -1.5 -0.5
O 0.9 -1.6 -0.3
C 0.3 -0.6 0.1
F 0.3 0.6 -1.7
C 1.0 0.6 0.7
F 1.3 0.1 2.0
C -1.1 -0.6 -0.1
C -2.1 0.3 0.7
C -2.1 1.7 0.1
O -1.9 2.7 0.8
H 2.9 -1.2 0.4
H 2.7 -2.5 -0.9
H 2.5 -0.8 -1.3
H 0.3 1.4 0.8
H 1.8 0.9 0.2
H -0.8 -0.0 -1.2
H -1.5 -1.6 -0.4
H -3.1 -0.1 0.6
H -1.8 0.3 1.7
H -2.4 1.8 -0.9

20
product, +18.3 kcal/mol relative to the reactant
C 2.3 -1.4 -0.5
O 0.9 -1.7 -0.2
C 0.2 -0.6 0.3
F 0.2 0.5 -2.5
C 0.9 0.4 1.1
F 1.6 -0.1 2.2
C -1.1 -0.6 0.1
C -2.1 0.3 0.7
C -2.1 1.7 -0.0
O -1.7 2.7 0.4
H 2.8 -1.2 0.4
H 2.7 -2.4 -0.9
H 2.4 -0.6 -1.2
H 0.2 1.2 1.5
H 1.6 0.9 0.5
H -0.2 0.1 -1.8
H -1.5 -1.4 -0.5
H -3.1 -0.1 0.6
H -1.9 0.5 1.7
H -2.4 1.6 -1.1

Changing bonds at start, saddle and product (Å; atoms numbered as listed): C3–F4 1.40, 2.16, 3.04; C7–H16 1.09, 1.25, 2.23; F4–H16 2.54, 1.38, 0.93